Computed reactions, easiest found (gas phase, electronic energies; relative to separate molecules)

product, barrier, reaction energy (kcal/mol)

Start: NC1N=CN1S.S=C1CC2NN12
N[C@@H]1N(S)[C@@H]2N[C@H]3CC(=N3)SN12	21.9 ± 2.2	-25.5 ± 0.8